[1,3] hydrogen shift, calculated (gas phase, electronic energies; closed-shell steps only; ±2 kJ/mol)

barrier, reaction energy in kJ/mol
C=C([C@H](C)S)[C@@H](S)NC → C=C([C@H](C)S)[C@@H]([S-])[NH2+]C: 122, +69
NS(=O)(=O)C[N+](=O)[O-] → N=S(=O)(O)C[N+](=O)[O-]: 213, +112
NS(=O)(=O)Cc1ccc(F)cc1 → NS(=O)(O)=Cc1ccc(F)cc1: 294, +194
C=CCCS(N)(=O)=O → C=CCC=S(N)(=O)O: 286, +206
N#CCS(N)(=O)=O → N#CCS(=N)(=O)O: 206, +106
CC(C)(C(=O)O)C(CN)CN → CC(C)(C(=O)O)[C-](CN)C[NH3+]: 263, +230